Computed activation energies (gas phase, electronic energies; from a machine-learned potential, ±0.5 kcal/mol)

**C/C=N\C(O)=C(/C)C(O)S**
  C/C=N\C(O)=C(/C)C=S.O   Ea = 37.1 kcal/mol  (loss of water)
  C/C=N\C(=O)[C@@H](C)[C@H](O)S   Ea = 37.4 kcal/mol


**CC(F)/C=N/CO**
  C=O.CC(F)C=N   Ea = 48.0 kcal/mol  (loss of formaldehyde)
  C=C/C=N/CO.F   Ea = 61.4 kcal/mol  (loss of hydrogen fluoride)
  C/C(F)=C\NCO   Ea = 70.6 kcal/mol  ([1,3] hydrogen shift)
  C=N/C=C(\C)F.O   Ea = 74.6 kcal/mol  (loss of water)
  CC=C=NCO.F   Ea = 76.5 kcal/mol  (loss of hydrogen fluoride)
  C=N/C=C(/C)F.O   Ea = 77.1 kcal/mol  (loss of water)
  CC(F)/C=N/C=O.[H][H]   Ea = 90.3 kcal/mol  (loss of hydrogen)